Isomers by computed energy, kcal/mol (electronic energies, gas phase; best shapes found)

COC=C=CCC=O  0.0
COC1=C=CCCO1  12.9 ± 0.3
COC#CC1CCO1  29.2 ± 0.3

O=C1N=C1/C(S)=C\O  0.0
O=C/C(S)=C1\NC1=O  6.1 ± 0.6
O=CC(=S)C1=C(O)N1  32.5 ± 0.6

C/C=N/C(=C\C(O)=C\O)OC  0.0
C=C/N=C(\C=C(\O)CO)OC  4.4 ± 0.8
C/C=N/C(=C/C1(O)CO1)OC  23.4 ± 0.8
C/C=N/C(=C=C(O)CO)OC  28.0 ± 0.8

N[C@H]1OC[C@@H](O)[C@H]1Br  0.0
N=COCC(O)CBr  6.0 ± 0.6
N=C[C@H](Br)[C@H](O)CO  8.7 ± 0.6
CO[C@H](N)[C@H](Br)C=O  12.2 ± 0.6

O=C1C=C(C(=O)CCl)N=C1Br  0.0
C=C1O[C@H]2C(=O)[C@](Cl)(Br)N=C12  41.7 ± 0.8
O=C1[C@H]2O/C(=C/Cl)C2=N[C@@H]1Br  41.8 ± 0.8
O=C1C(Br)=NC2=C(CCl)OC12  44.6 ± 0.8
O[C@]12C(Br)=N[C@]13/C(=C/Cl)O[C@H]23  88.0 ± 0.8

C=C/C(=C/F)C(C)NC=O  0.0
C=C1/C(=C/F)[C@H](C)N[C@H]1O  7.6 ± 0.7
C=C(C=O)/C(=C/F)C(C)N  12.7 ± 0.7
C=C=C(CF)C(C)NC=O  12.8 ± 0.7
C[C@@H]1N[C@H]2O[C@@]2(C)/C1=C/F  15.7 ± 0.7
C=C/C(=C\F)C(=C)C(N)O  19.2 ± 0.7

O=C(Cl)NC(F)(Cl)Cl  0.0
O=C(NCl)C(F)(Cl)Cl  32.1 ± 0.6
[O-]/[NH+]=C(/Cl)C(F)(Cl)Cl  67.5 ± 0.6
FC(Cl)(Cl)C1(Cl)NO1  68.0 ± 0.6

CC1CSC=C1F  0.0
CC(C)=C(F)C=S  10.4 ± 0.5
C=C(C)C(F)C=S  18.2 ± 0.5
C[C@H]1C[C@]1(F)C=S  21.3 ± 0.5
C[C@H]1CS[C][C@@H]1F  40.1 ± 0.5
C[C@H]1CS[C][C@H]1F  40.5 ± 0.5
CC1=C(F)[CH-][SH+]C1  52.6 ± 0.5

NCCC(S)NSCS  0.0
NCCC([S-])[NH2+]SCS  23.2 ± 0.6
NCCC(S)N[SH+]C[S-]  37.9 ± 0.7

C=C1SCC(C)=C1N  0.0
C=C1CSC(C)=C1N  2.4 ± 0.6
CC(=S)C(N)=C1CC1  33.7 ± 0.6
CC1=[S+]CC(C)=C1[NH-]  34.9 ± 2.1